Calculated reactions and barriers (gas phase, no zero-point energy; closed-shell steps only; ±0.5 kcal/mol)

N[N:1]1C(F)=CO[CH2:2]1 → N/[N:1]=C(/F)[CH-][O+]=[CH2:2] (ring opening): broken N1–C2; barrier 57.4 kcal/mol; energy change 39.7 kcal/mol

NN1C(F)=[CH:2]O[CH2:1]1 → N[N+]1=[CH:1]O[CH2:2][C-]1F (hydrogen shift): broken C1–H3; formed C2–H3; barrier 67.0 kcal/mol; energy change 36.4 kcal/mol

FC1=[CH:2]OCN1[NH2:1] → F[C-]1[N+](=[NH:1])CO[CH2:2]1 ([1,4] hydrogen shift): broken N1–H3; formed C2–H3; barrier 68.6 kcal/mol; energy change 11.8 kcal/mol